Calculated barriers (electronic energies, gas phase; relative to separate molecules; closed-shell steps only; machine-learned potential)

Reactions of CC(=C=O)CO.O/N=C(/O)Br
* Br.CC(=C=O)CO/C(O)=N\O, Ea = 162 ± 3 kJ/mol
* C/C(=C\O)C(=O)N(O)C(O)Br, Ea = 178 ± 3 kJ/mol

Reactions of C1O[C@@H]2CC[C@@H](C2)O1
* OCOC1CC=CC1, Ea = 280 ± 1 kJ/mol
* OCOC1C=CCC1, Ea = 325 ± 1 kJ/mol
* C=CCCC=O.C=O, Ea = 331 ± 2 kJ/mol
* O=COC1CCCC1, Ea = 358 ± 8 kJ/mol
* C1C[C@@H]2OCO[C@@H]2C1, Ea = 387 ± 1 kJ/mol